Loss of methane, calculated reaction energy (electronic energies, gas phase; products apart; closed-shell steps only; ±0.6 kcal/mol)

(reaction energy; kcal/mol)
CC[C@@](C)(OC)[C@@H](O)OC | C.CCC(C)(OC)C(=O)O | -15
CN1C[C@@H](N)[C@@]1(C)C[SiH3] | C.CN1CC(N)/C1=C\[SiH3] | 13
C/C=C/N=C(/C)N | C.C/C=C/N=C=N | 21
C[C@@H](Cl)C1=C(Br)CC[C@@H]1C | C.CC(Cl)C1=CCC=C1Br | 19
CC(C)(N)N(N)CCl | C.CC(=N)N(N)CCl | 8
CC(=N)C(=C(C)C)C(N)N | C.CC(C)=C(C#N)C(N)N | 0